Calculated barriers (gas phase, electronic energies; closed-shell steps only; from a machine-learned potential, ±0.7 kcal/mol)

From CC#C/C(=C/CF)C(C)C

| product | barrier (kcal/mol) |
|---|---|
| C=CC(C#CC)=C(C)C.F | 62.3 |
| C=CC(=C=C(C)F)C(C)C | 74.5 |
| C=C=C(C#CC)C(C)C.F | 74.8 |
| CC=C=C(/C=C/F)C(C)C | 79.0 |